Calculated reaction energies (electronic energies, gas phase; products apart, ions in contact; closed-shell steps only; ±0.03 eV)

Reactant: BOC(=C)/C(C)=C/N
Product: BOC1=C(C)C(N)C1
Reaction energy: 0.46 eV

Reactant: BOC(=C)/C(C)=C/N
Product: C=C1OB[C@H](N)[C@H]1C
Reaction energy: -0.72 eV

Reactant: BOC(=C)/C(C)=C/N
Product: BO/C(C)=C(\C)C=N
Reaction energy: -0.03 eV

Reactant: BOC(=C)/C(C)=C/N
Product: CC1=C(C)C(N)BO1
Reaction energy: -0.81 eV

Reactant: CO[C@H](Cl)[C@@H](C)CCN
Product: CO/C=C(/C)CCN.Cl
Reaction energy: 0.88 eV

Reactant: CO[C@H](Cl)[C@@H](C)CCN
Product: C=C[C@H](C)[C@@H](Cl)OC.N
Reaction energy: 0.63 eV

Reactant: CO[C@H](Cl)[C@@H](C)CCN
Product: CC(C=O)CCN.CCl
Reaction energy: 0.34 eV

Reactant: CO[C@H](Cl)[C@@H](C)CCN
Product: C/C(=C\Cl)CCN.CO
Reaction energy: 0.87 eV

Reactant: CO[C@H](Cl)[C@@H](C)CCN
Product: C.CC(Cl)(C=O)CCN
Reaction energy: 0.09 eV

Reactant: CO[C@H](Cl)[C@@H](C)CCN
Product: C=CC(Cl)OC.CCN
Reaction energy: 1.16 eV

Reactant: CO[C@H](Cl)[C@@H](C)CCN
Product: C=N.COC(Cl)C(C)C
Reaction energy: 0.90 eV

Reactant: C=C(C)N(C)C(O)Cl
Product: C=C(C)N(C)C=O.Cl
Reaction energy: -0.16 eV

Reactant: C=C(C)N(C)C(O)Cl
Product: C=C(C)NC.O=CCl
Reaction energy: 0.47 eV

Reactant: C=C(C)N(C)C(O)Cl
Product: CC(C)=[N+](C)C=O.[Cl-]
Reaction energy: 0.35 eV

Reactant: CC1CN=C(NN)OC1
Product: C=CC.C=NC(=O)NN
Reaction energy: 0.98 eV

Reactant: CC1CN=C(NN)OC1
Product: CC1CN/C(=N/N)OC1
Reaction energy: 0.19 eV

Reactant: CC1CN=C(NN)OC1
Product: CC(CO)CN=C=NN
Reaction energy: 1.24 eV

Reactant: CC1CN=C(NN)OC1
Product: C=C(C)C/N=C(\O)NN
Reaction energy: 0.44 eV

Reactant: CCC(=C=C=NOC)CC
Product: C=C.CCC#C/C=N/OC
Reaction energy: 0.71 eV

Reactant: CCC(=C=C=NOC)CC
Product: CCC1(C#CNOC)CC1
Reaction energy: 0.66 eV

Reactant: O[C@H]1C[C@](Cl)(Br)/C1=C\F
Product: Cl.OC1C=C(Br)/C1=C\F
Reaction energy: 0.77 eV

Reactant: O[C@H]1C[C@](Cl)(Br)/C1=C\F
Product: Br.OC1C=C(Cl)/C1=C\F
Reaction energy: 0.83 eV

Reactant: O[C@H]1C[C@](Cl)(Br)/C1=C\F
Product: O[C@H]1CC(Br)=C1[C@@H](F)Cl
Reaction energy: -0.15 eV

Reactant: O[C@H]1C[C@](Cl)(Br)/C1=C\F
Product: F/C=C1/C=CC1(Cl)Br.O
Reaction energy: 0.73 eV

Reactant: O[C@H]1C[C@](Cl)(Br)/C1=C\F
Product: O=CCC(Cl)(Br)/C=C\F
Reaction energy: -0.48 eV

Reactant: O[C@H]1C[C@](Cl)(Br)/C1=C\F
Product: CC(Cl)(Br)/C(C=O)=C\F
Reaction energy: -0.59 eV